Loss of ketene, calculated barrier (electronic energies, gas phase; closed-shell steps only)

barrier in eV
COCC1(C(C)=O)SB1OC>>C=C=O.COCC1SB1OC  3.87 ± 0.03
C=CN(OC(C)=O)SS>>C/C=[N+](\[O-])SS.C=C=O  2.52 ± 0.03
CC1=NCOC1CC=O>>C=C=O.CC1=COCN1  3.35 ± 0.03
CCCCOCC=O>>C=C=O.CCCCO  3.59 ± 0.01
C=C(O)SC(=O)CCl>>C=C=O.OC(=S)CCl  0.90 ± 0.03
C=COCC(=O)C(=O)Cl>>C=C(O)C(=O)Cl.C=C=O  2.79 ± 0.03